Calculated reaction energies (gas phase, no zero-point energy; reactants and products apart)

product, reaction energy (kJ/mol)

Start: C/N=C(\C)[C@@H](N=S)[C@H](C)N
C/N=C(C)/C=N/S.CC=N	-2 ± 9
C/N=C(C)/C=N\S.CC=N	20 ± 9
CN[C@]1(C)SN=C1[C@H](C)N	-70 ± 9
C/N=C(C)/C(=N/S)C(C)N	-83 ± 9


Start: CC(=O)NC=N.CS
CSC(C)(O)NC=N	-2 ± 2